Isomers by computed energy, kJ/mol (gas phase, electronic energies; best shapes found; ±3 kJ/mol)

O=[N+]([O-])C1CC=[N+]([O-])O1 < O=[N+]([O-])C1C=[N+]([O-])OC1 < O=NO[C@H]1C[C@H]1[N+](=O)[O-] < O=[N+]([O-])[C@H]1C[C@H]1[N+](=O)[O-] < O=[N+]([O-])C1C/C1=[N+](\[O-])O < O=[N+]([O-])C1C/C1=[N+](/[O-])O
0, 10, 36, 40, 142, 145

---

CC(C)/C(C=O)=C/CF < CC(C)C(C=O)/C=C/F < CC(C)C(=C/O)/C=C/F
0, 14, 27

---

O=C=CC1=NC=CCC1=C=O < O=C=CC1=N[C@H]2C[C@H]2C1=C=O < O=C=C1C(=O)C2=C1N=CCC2 < O=C=C=C1N=CCCC1=C=O < O=c1oc#cc2c1CCC=N2
0, 44, 55, 61, 203

---

O=C(O)CCC(F)=S < CC(C(=O)O)C(F)=S < O=C(O)[C@H]1C[C@]1(F)S < OC(O)=CCC(F)=S
0, 15, 81, 103